Computed activation energies (electronic energies, gas phase; closed-shell steps only)

Start: O=C1C=C[C@@H]2CCO[C@H]12
* O=CCC1C=CC(=O)C1, Ea = 330 ± 8 kJ/mol
* O=C1[C@H]2C[C@]23CCO[C@H]13, Ea = 340 ± 8 kJ/mol
* O=C1C[C@H]2[C@@H]3CCO[C@@]132, Ea = 343 ± 2 kJ/mol
* C=C[C@H]1C=CC(=O)[C@H]1O, Ea = 349 ± 2 kJ/mol
* O=C1C[C@H]2[C@@H]3C[C@H]2O[C@H]13, Ea = 387 ± 3 kJ/mol
* O=C=C/C=C1/CCOC1, Ea = 390 ± 2 kJ/mol
* CCC1C=CC(=O)C1=O, Ea = 416 ± 9 kJ/mol
* OC1=CC=C2CCOC12, Ea = 430 ± 2 kJ/mol  ([1,5] hydrogen shift)
Start: CO[C@@H](SC)[C@H](N)[SiH3]
* CO[SiH3].CS/C=C/N, Ea = 167 ± 2 kJ/mol
* CO/C(=C\[SiH3])SC.N, Ea = 288 ± 2 kJ/mol  (loss of ammonia)
* CO.CS/C=C(\N)[SiH3], Ea = 294 ± 2 kJ/mol  (loss of methanol)
Start: C#CC1=C(O)C=C2CC21
* C#CC1=CC(=C)C=C1O, Ea = 4 ± 2 kJ/mol  (ring opening)
* C#CC1=C2CC2C=C1O, Ea = 163 ± 2 kJ/mol  ([1,5] hydrogen shift)
* C=C=C1C(=O)C=C2CC12, Ea = 167 ± 2 kJ/mol  ([1,5] hydrogen shift)
* C#CC1C(O)=CC2=C1C2, Ea = 248 ± 2 kJ/mol  ([1,5] hydrogen shift)
* C#C[C@@H]1C(O)=CC2=C[C@H]21, Ea = 271 ± 2 kJ/mol  ([1,5] hydrogen shift)